Calculated reaction energies (electronic energies, gas phase; reactants and products apart; closed-shell steps only; from a machine-learned potential, ±0.6 kcal/mol)

reaction, reaction energy (kcal/mol)
C1OCC2(CS2)O1 >> S/C=C1\COCO1  -1.1
C1OCC2(CS2)O1 >> S=CC1COCO1  3.4
C1OCC2(CS2)O1 >> O=C1COCSC1  -13.3
C1OCC2(CS2)O1 >> SCC1=COCO1  1.8
C1OCC2(CS2)O1 >> S=C1COCOC1  -0.3
C1OCC2(CS2)O1 >> S=C1CCOCO1  -11.0
N=C(CN)CF >> NC1(CF)CN1  13.4
N=C(CN)CF >> F.NCC1=NC1  33.4
N=C(CN)CF >> NCC1(F)CN1  13.0
N=C(CN)CF >> CF.N#CCN  8.8
N=C(CN)CF >> NC/C(N)=C\F  4.5
N=C(CN)CF >> C=N.N=CCF  26.9
C#CP(C)C=N.CCCN=C=N >> C#CP(C)C=N.CCCNC#N  -3.8
C#CP(C)C=N.CCCN=C=N >> CC/C=N/C(=N)/C=C/P(C)C=N  -36.3
C#CP(C)C=N.CCCN=C=N >> CCCN(C=C=PC=N)C(C)=N  -22.0
CC1(N)C=CC(=N)S1 >> C/C(N)=C/C1SC1=N  22.9
CC1(N)C=CC(=N)S1 >> CC1C=C([NH-])SC1=[NH2+]  42.0
CC1(N)C=CC(=N)S1 >> CC1([S-])C=CC(=N)[NH2+]1  28.8
CC1(N)C=CC(=N)S1 >> CC1([NH3+])[C-]=CC(=N)S1  63.4
CC1(N)C=CC(=N)S1 >> C[C@@]12N[C@@H]1CC(=N)S2  15.3
CC1=C(Br)C(O)=CC1 >> CC1C=CC(O)=C1Br  1.7
CC1=C(Br)C(O)=CC1 >> CC1=CCC(O)=C1Br  -0.4
CC1=C(Br)C(O)=CC1 >> CC1=C(Br)C(=O)CC1  -12.9
CC1=C(Br)C(O)=CC1 >> C=C1CCC(O)=C1Br  -1.1
CC1=C(Br)C(O)=CC1 >> C/C(=C\Br)CC=C=O  17.3
CN[C@@H]1C(=O)S[C@@H]2O[C@]12C >> CN[C@@H]1C(=O)O[C@@]1(C)C=S  4.7
CN[C@@H]1C(=O)S[C@@H]2O[C@]12C >> CN/C=C(\C)C=O.O=C=S  -17.4
CN[C@@H]1C(=O)S[C@@H]2O[C@]12C >> CN[C@@H]1C(=O)S[C@@H]1C(C)=O  -11.6
CN[C@@H]1C(=O)S[C@@H]2O[C@]12C >> C=C1[C@H](NC)C(=O)S[C@@H]1O  -8.3
CN[C@@H]1C(=O)S[C@@H]2O[C@]12C >> CNC(=C=O)[C@@]1(C)O[C@H]1S  34.3
CN[C@@H]1C(=O)S[C@@H]2O[C@]12C >> CN1[C@H]2[C@@]3(C)O[C@H]3S[C@]21O  32.2
CN[C@@H]1C(=O)S[C@@H]2O[C@]12C >> CNC1=C(O)S[C@@H]2O[C@]12C  15.2